Calculated reaction path (electronic energies, gas phase; machine-learned potential, ±0.6 kcal/mol)

O=C1CCOC1CP → C=CC(=O)C(O)CP

17
reactant, positions in Å
O 1.80 0.20 1.70
C 1.30 -0.01 0.63
C 1.86 -0.85 -0.50
C 0.93 -0.48 -1.65
O -0.33 -0.20 -1.02
C -0.04 0.54 0.16
C -1.15 0.38 1.17
P -2.74 1.09 0.52
H 1.75 -1.90 -0.23
H 2.91 -0.63 -0.67
H 1.28 0.41 -2.18
H 0.76 -1.28 -2.36
H 0.10 1.60 -0.09
H -0.87 0.93 2.06
H -1.25 -0.67 1.43
H -3.57 0.64 1.57
H -3.08 0.03 -0.34

17
transition state, 70.0 kcal/mol above the reactant
O 1.89 0.30 1.68
C 1.44 0.05 0.57
C 1.90 -0.74 -0.53
C 1.11 -0.31 -1.73
O -0.22 -0.40 -1.02
C 0.02 0.50 0.15
C -1.04 0.30 1.20
P -2.71 0.89 0.64
H 0.34 -1.26 -0.51
H 2.89 -1.17 -0.58
H 1.18 0.73 -2.07
H 1.08 -1.00 -2.56
H 0.02 1.51 -0.27
H -0.73 0.90 2.05
H -1.04 -0.74 1.52
H -3.42 0.45 1.77
H -3.05 -0.23 -0.14

17
product, 11.3 kcal/mol relative to the reactant
O 1.46 -0.78 1.47
C 1.17 -0.43 0.34
C 2.15 -0.62 -0.76
C 1.93 -0.29 -2.04
O -0.90 -0.58 -0.92
C -0.19 0.21 0.03
C -0.99 0.44 1.29
P -2.56 1.35 0.90
H -1.13 -1.41 -0.51
H 3.09 -1.05 -0.44
H 0.98 0.11 -2.36
H 2.69 -0.43 -2.78
H -0.01 1.16 -0.47
H -0.41 1.07 1.97
H -1.16 -0.50 1.81
H -3.10 1.31 2.21
H -3.33 0.25 0.46

Changing bonds at start, saddle and product (Å; atoms numbered as listed): C3–H9 1.09, 1.64, 3.38; C4–O5 1.43, 1.52, 3.05; O5–H9 2.80, 1.15, 0.96